Calculated barriers (gas phase, no zero-point energy; relative to separate molecules; closed-shell steps only)

Start: C=C(C)C(O)C(=O)CC
* CC(C)=CO.CC=C=O, barrier 65.0 ± 0.4 kcal/mol
* CCC1OCC(C)=C1O, barrier 66.6 ± 0.4 kcal/mol
* C=C(C)/C(O)=C(\O)CC, barrier 73.6 ± 0.4 kcal/mol  ([1,3] hydrogen shift)
* C=C1CO[C@H](CC)[C@@H]1O, barrier 90.2 ± 0.4 kcal/mol
* C=C(C)C=O.CCC=O, barrier 98.1 ± 0.4 kcal/mol
* C=CC.CCC(=O)C=O, barrier 99.0 ± 0.4 kcal/mol  (loss of propene)

---

Start: CN(C)/C=C/C=C\N
* CN(C)C/C=C\C=N, barrier 37.4 ± 0.6 kcal/mol  ([1,5] hydrogen shift)
* CN(C)[C@H]1C=C[C@H]1N, barrier 49.1 ± 0.6 kcal/mol  (ring closure (ring of 4))

---

Start: CC1=C(C(C)C)CC1CN=N
* C=NNC1(C(C)C)CC=C1C, barrier 42.9 ± 0.8 kcal/mol  ([3,3] sigmatropic shift)
* C=C=C(CCCN=N)C(C)C, barrier 109.3 ± 0.8 kcal/mol

---

Start: C=C(P)CCO.ClC1C=COC1
* OCCC(=P)C[C@H]1COC[C@@H]1Cl, barrier 31.1 ± 0.8 kcal/mol  (addition)
* C=C(P)C[C@H](O)[C@@H]1C[C@@H](Cl)CO1, barrier 87.4 ± 0.9 kcal/mol  (addition)
* OCC[C@H](P)CC1=C[C@H](Cl)CO1, barrier 90.9 ± 0.8 kcal/mol  (addition)

---

Start: BC(F)C(=C)/C(=C/CBr)CC
* BC(F)/C(CBr)=C(/C=C)CC, barrier 45.1 ± 0.9 kcal/mol  ([1,5] shift of a group)
* BC(F)C(=C)C(=C)/C=C/Br.C, barrier 82.7 ± 2.1 kcal/mol  (loss of methane)
* BC(F)/C(C)=C(\C=C\Br)CC, barrier 89.3 ± 0.8 kcal/mol  ([1,5] hydrogen shift)

---

Start: N/C=C(/C=O)C1CC1
* CC/C=C(/C=N)C=O, barrier 46.5 ± 0.6 kcal/mol
* C=C.C=C(C=N)C=O, barrier 61.0 ± 0.6 kcal/mol  (loss of ethylene)
* C=C/C=C(/C=O)CN, barrier 64.3 ± 0.6 kcal/mol
* N[C]C(C=O)C1CC1, barrier 76.1 ± 0.6 kcal/mol  ([1,2] hydrogen shift)
* N=C/C(=C\O)C1CC1, barrier 79.2 ± 0.6 kcal/mol  ([1,5] hydrogen shift)

---

Start: N#Cc1ccc(/C=C/C=C/N)cc1
* N#Cc1ccc(C/C=C/C=N)cc1, barrier 83.2 ± 1.2 kcal/mol  ([1,5] hydrogen shift)

---

Start: CC(=O)C/C=C/C1CC1
* C=C/C=C\CCC(C)=O, barrier 60.9 ± 0.4 kcal/mol
* C=CC/C=C/CC(C)=O, barrier 61.7 ± 2.0 kcal/mol
* C[C@]1(O)C[C@H]1C=C1CC1, barrier 64.5 ± 0.4 kcal/mol
* C=C1CCC(C2CC2)O1, barrier 68.4 ± 2.0 kcal/mol
* C=C(O)C/C=C/C1CC1, barrier 69.1 ± 0.4 kcal/mol  ([1,3] hydrogen shift)
* C#CC1CC1.C=C(C)O, barrier 73.3 ± 0.4 kcal/mol
* C.O=C=C/C=C/C1CC1, barrier 83.2 ± 0.4 kcal/mol  (loss of methane)